Lowest calculated barriers found (gas phase, no zero-point energy; reactants and products apart; closed-shell steps only; from a machine-learned potential, ±0.4 kcal/mol)

CCO.NCS
1. CCSCN.O; activation energy 65.6 kcal/mol; energy change -10.9 kcal/mol